Computed reactions, easiest found (gas phase, no zero-point energy; relative to separate molecules; machine-learned potential, ±0.8 kcal/mol)

reaction, reaction energy, barrier (kcal/mol)
C[C@H]1C(=N)[C@H]1S.Cl[C@@H]1BO[C@H]1Br >> C[C@H]1C(=N)[C@H]1SBO[C@@H](Br)CCl  -44  22